[4+2] cycloaddition, calculated barrier and reaction energy (gas phase, electronic energies; relative to separate molecules; closed-shell steps only)

(barrier, reaction energy; kcal/mol)
C=CC(=N)SF.ClC1=CCSS1>>FSC1=CC[C@]2(Cl)SSC[C@@H]2N1  24.6 ± 0.8  -40.5 ± 0.8
CC1=CSNO1.CCC#CN=O>>CCC1=C=NO[C@]2(C)ONS[C@H]12  18.6 ± 0.9  -36.1 ± 0.9
C=C/N=C(/C)S.CN1C=C1N=O>>C/C(S)=N/[C@H]1CON=C2[C@H]1N2C  9.2 ± 0.8  -64.9 ± 0.9
C=C1NC1=C.CC(=O)/N=C/S>>C=C1N[C@]12COC(C)=N[C@H]2S  26.8 ± 0.8  -34.6 ± 0.8
C1=C[C@@H]2C[C@H]1N2.C=C=NC(=O)Cl>>C=C1N=C(Cl)O[C@H]2[C@@H]1[C@H]1C[C@@H]2N1  14.5 ± 0.9  -53.7 ± 0.9
C=C1NC1=C.CC(=O)/N=C/S>>CC1(/N=C/S)CC2=C(CO1)N2  46.2 ± 0.8  15.9 ± 0.8
CC1=CC(=O)S1.O=CCN1NS1>>C[C@]12C=C(O[C@H](CN3NS3)O1)S2  58.8 ± 0.8  57.7 ± 0.8
CC#CC1CS1.FC/C=N\C=S>>CC1=C([C@H]2CS2)SC=N[C@H]1CF  15.3 ± 0.8  -59.4 ± 0.8
C=CC(=N)SF.ClC1=CCSS1>>FSC1=CC[C@H]2CSS[C@@]2(Cl)N1  27.0 ± 2.2  -43.3 ± 0.8
CC#CC1CS1.FC/C=N\C=S>>CC1=C([C@H]2CS2)[C@H](CF)N=CS1  19.4 ± 0.8  -59.2 ± 0.8
C#C/C=C\OC.C=C(O)SCF>>CO[C@H]1C=C=C[C@@](O)(SCF)C1  40.5 ± 0.8  -10.4 ± 0.8
C1=NCON=C1.CCOC(C)=N>>CCOC1(C)NN2C=CN1OC2  57.5 ± 0.8  27.4 ± 0.9